Computed reactions, easiest found (electronic energies, gas phase; products apart)

From C=CC/C=C\NCC=C
* C=CC/N=C/[C@H]1C[C@H]1C, activation energy 35.5 ± 0.6 kcal/mol; ΔE -0.1 ± 0.6 kcal/mol
* C=C=C.C=CCCC=N, activation energy 68.0 ± 0.6 kcal/mol; ΔE +27.0 ± 0.6 kcal/mol
* C=CC/C=C\N1CC1C, activation energy 71.8 ± 2.1 kcal/mol; ΔE +9.9 ± 0.6 kcal/mol
* C=CC[C@H]1C=NC[C@@H]1C, activation energy 78.7 ± 0.6 kcal/mol; ΔE -24.4 ± 0.6 kcal/mol
From C=CC(N/C=C/CC(C)=O)B(O)O
* CC(=O)CC(C=N)C/C=C/B(O)O, activation energy 39.9 ± 0.9 kcal/mol; ΔE -8.6 ± 0.9 kcal/mol
* CC(=O)C[C@H]1C=N[C@H](B(O)O)[C@H]1C, activation energy 70.2 ± 0.9 kcal/mol; ΔE -24.3 ± 0.9 kcal/mol
* CC(=O)C[C@H]1C=N[C@@H](B(O)O)CC1, activation energy 71.2 ± 0.9 kcal/mol; ΔE -26.4 ± 0.9 kcal/mol
* C.C=CC(N/C=C/C=C=O)B(O)O, activation energy 100.6 ± 0.9 kcal/mol; ΔE +23.8 ± 0.9 kcal/mol
From C=CNC(S)C=C
* C=C[NH2+]C([S-])C=C, activation energy 34.5 ± 0.5 kcal/mol; ΔE +25.6 ± 0.5 kcal/mol
* C=CC([S-])/[NH+]=C/C, activation energy 37.2 ± 0.5 kcal/mol; ΔE +17.3 ± 0.5 kcal/mol
* C=C/C=N/C=C.S, activation energy 38.6 ± 0.5 kcal/mol; ΔE +11.2 ± 0.5 kcal/mol
* N=CCC/C=C/S, activation energy 41.0 ± 0.5 kcal/mol; ΔE -7.8 ± 0.5 kcal/mol
* C=C=CNC=C.S, activation energy 57.6 ± 0.5 kcal/mol; ΔE +31.8 ± 0.5 kcal/mol
* C=C=CS.CC=N, activation energy 65.7 ± 0.5 kcal/mol; ΔE +27.6 ± 0.5 kcal/mol
* SC1=CCCCN1, activation energy 70.5 ± 0.5 kcal/mol; ΔE -23.4 ± 0.5 kcal/mol
* C[C@H]1CC=N[C@H]1S, activation energy 74.0 ± 0.6 kcal/mol; ΔE -23.5 ± 0.5 kcal/mol